Calculated reactions, lowest barriers found (gas phase, no zero-point energy; from a machine-learned potential)

Reactant: COc1ccc(/C=C/C=C\C=O)cc1
Product: COc1ccc(C/C=C\C=C=O)cc1
Barrier: 36 ± 1 kcal/mol
Reaction energy: +7 ± 1 kcal/mol

Reactant: COc1ccc(/C=C/C=C\C=O)cc1
Product: COc1ccc([C@H]2C=C[C@@H]3O[C@@H]32)cc1
Barrier: 54 ± 1 kcal/mol
Reaction energy: +13 ± 1 kcal/mol

Reactant: C=CC/C=C/C=C\C=O
Product: C=CCC1C=CC=CO1
Barrier: 21 ± 1 kcal/mol
Reaction energy: -2 ± 1 kcal/mol

Reactant: C=CC/C=C/C=C\C=O
Product: C=CC[C@H]1C=C[C@H]1C=O
Barrier: 39 ± 1 kcal/mol
Reaction energy: +15 ± 1 kcal/mol

Reactant: C=CC/C=C/C=C\C=O
Product: C=CC[C@H]1C=C[C@@H]2O[C@H]12
Barrier: 51 ± 1 kcal/mol
Reaction energy: +10 ± 1 kcal/mol

Reactant: C=CC/C=C/C=C\C=O
Product: C=CCC1C=CCC1=O
Barrier: 52 ± 1 kcal/mol
Reaction energy: -18 ± 1 kcal/mol

Reactant: C=CC/C=C/C=C\C=O
Product: C=C[C@H]1C[C@H]1/C=C\C=O
Barrier: 57 ± 1 kcal/mol
Reaction energy: +9 ± 1 kcal/mol

Reactant: C=CC/C=C/C=C\C=O
Product: C=C1CC1/C=C/CC=O
Barrier: 104 ± 1 kcal/mol
Reaction energy: +22 ± 1 kcal/mol

Reactant: O=C/C=C\C=C\O
Product: O=C[C@H]1C=C[C@H]1O
Barrier: 35 ± 1 kcal/mol
Reaction energy: +16 ± 1 kcal/mol

Reactant: O=C/C=C\C=C\O
Product: O=C=C/C=C\CO
Barrier: 35 ± 1 kcal/mol
Reaction energy: +8 ± 1 kcal/mol

Reactant: O=C/C=C\C=C\O
Product: O[C@H]1C=C[C@@H]2O[C@H]12
Barrier: 53 ± 1 kcal/mol
Reaction energy: +14 ± 1 kcal/mol

Reactant: O=C/C=C\C=C\CF
Product: FCC1C=CC=CO1
Barrier: 22 ± 1 kcal/mol
Reaction energy: -3 ± 1 kcal/mol

Reactant: O=C/C=C\C=C\CF
Product: O=C=C/C=C\CCF
Barrier: 35 ± 1 kcal/mol
Reaction energy: +1 ± 1 kcal/mol

Reactant: O=C/C=C\C=C\CF
Product: O/C=C\C=C=CCF
Barrier: 41 ± 1 kcal/mol
Reaction energy: +19 ± 1 kcal/mol

Reactant: O=C/C=C\C=C\CF
Product: FC[C@H]1C=C[C@@H]2O[C@H]12
Barrier: 51 ± 1 kcal/mol
Reaction energy: +10 ± 1 kcal/mol

Reactant: O=C/C=C\C=C\CF
Product: O=C1CC=CC1CF
Barrier: 52 ± 1 kcal/mol
Reaction energy: -18 ± 1 kcal/mol

Reactant: O=C/C=C\C=C\CF
Product: OC=C=C/C=C/CF
Barrier: 74 ± 1 kcal/mol
Reaction energy: +24 ± 1 kcal/mol

Reactant: O=C/C=C\C=C\c1ccc(F)cc1
Product: Fc1ccc(C2C=CC=CO2)cc1
Barrier: 22 ± 1 kcal/mol
Reaction energy: +3 ± 1 kcal/mol

Reactant: CC(C)/C=C/C=C\C=O
Product: CC(C)C1C=CC=CO1
Barrier: 21 ± 1 kcal/mol
Reaction energy: -2 ± 1 kcal/mol

Reactant: CC(C)/C=C/C=C\C=O
Product: CC(C)C/C=C\C=C=O
Barrier: 34 ± 1 kcal/mol
Reaction energy: +2 ± 1 kcal/mol

Reactant: CC(C)/C=C/C=C\C=O
Product: CC(C)[C@H]1C=C[C@@H]2O[C@@H]21
Barrier: 52 ± 1 kcal/mol
Reaction energy: +11 ± 1 kcal/mol

Reactant: C#C/C=C\C=C\C=O
Product: O=CC1C=C=CC=C1
Barrier: 40 ± 1 kcal/mol
Reaction energy: +18 ± 1 kcal/mol

Reactant: NC/C=C/C=C\C=O
Product: NCC/C=C\C=C=O
Barrier: 34 ± 1 kcal/mol
Reaction energy: +3 ± 1 kcal/mol

Reactant: NC/C=C/C=C\C=O
Product: NCC=C=C/C=C\O
Barrier: 41 ± 1 kcal/mol
Reaction energy: +19 ± 1 kcal/mol

Reactant: NC/C=C/C=C\C=O
Product: NCC1C=CCC1=O
Barrier: 51 ± 1 kcal/mol
Reaction energy: -18 ± 1 kcal/mol

Reactant: NC/C=C/C=C\C=O
Product: NC[C@H]1C=C[C@@H]2O[C@H]12
Barrier: 52 ± 1 kcal/mol
Reaction energy: +10 ± 1 kcal/mol

Reactant: NC/C=C/C=C\C=O
Product: NC[C@H]1C=C[C@H]2O[C@H]21
Barrier: 62 ± 2 kcal/mol
Reaction energy: +10 ± 1 kcal/mol

Reactant: NC/C=C/C=C\C=O
Product: C=C/C=C/C(N)C=O
Barrier: 104 ± 1 kcal/mol
Reaction energy: +1 ± 1 kcal/mol